Addition, calculated barrier and reaction energy (gas phase, no zero-point energy; relative to separate molecules; closed-shell steps only)

(barrier, reaction energy; kcal/mol)
- CCC#N.c1c[nH]cn1 → CCC(=N)n1ccnc1: 46 ± 1, -6 ± 1
- CC(=O)O.N#Cc1ccc(N)cc1 → CC(=O)OC1CC(N)=CC=C1C#N: 48 ± 1, 15 ± 1
- N#CC(N)=O.c1ccncc1 → NC(O)=C=Nc1ccncc1: 76 ± 1, 32 ± 1
- C=P.N#CC1CCC1 → C=PC(=N)C1CCC1: 40 ± 1, -8 ± 1
- CC(C)(C)C#N.NO → CC(C)(C)C(=N)NO: 53 ± 1, -10 ± 1
- C=CO.N#Cc1ccc(Cl)cc1 → N#CC1=CCC(Cl)(CC=O)C=C1: 49 ± 1, 2 ± 1
- N#CC=O.c1c[nH]cn1 → N=C(C=O)C1C=NC=N1: 45 ± 1, -1 ± 1
- C#CC#N.CP(C)C → C#CC(=N)CP(C)C: 77 ± 2, -9 ± 1
- CC(C)C#N.c1cc[nH]c1 → CC(C)(C#N)C1CC=CN1: 83 ± 1, 0 ± 1
- F.N#Cc1ccc(F)cc1 → N#CC1=CC=C(F)CC1F: 64 ± 1, 20 ± 1